Loss of hydrogen, calculated barrier (gas phase, no zero-point energy; closed-shell steps only; ±0.02 eV)

barrier in eV
- C[C@H]([SiH3])[C@@H](CO)NS → C[C@@H]1[SiH2]OC[C@H]1NS.[H][H]: 1.93
- CC(C=O)=C(O)O → C=C(C=O)C(=O)O.[H][H]: 2.95
- C/N=C(/CN)CO → C=N/C(=C\O)CN.[H][H]: 2.99
- BN/C(O)=C(/N)F → BNC(=O)C(=N)F.[H][H]: 3.15
- NCN(CO)CCl → NCN(C=O)CCl.[H][H]: 3.63
- C/C=C(/CF)CS → C/C=C(\C=S)CF.[H][H]: 3.85